Calculated start, saddle point and product (gas phase, electronic energies; ±3 kJ/mol)

CONC1CC(C)=C1Cl → C=C(C)/C(Cl)=C/NOC (ring opening)

Reactant (Å):
C 0.688 -1.752 -2.660
O 0.404 -2.145 -1.332
N 0.962 -1.163 -0.446
C -0.090 -0.805 0.485
C -0.998 0.372 0.018
C -0.419 1.173 1.174
C -0.670 2.542 1.675
C 0.365 0.156 1.547
Cl 1.520 -0.048 2.798
H 0.237 -2.511 -3.296
H 0.255 -0.776 -2.881
H 1.764 -1.715 -2.838
H 1.669 -1.680 0.072
H -0.639 -1.679 0.842
H -2.068 0.175 0.074
H -0.732 0.738 -0.973
H -1.726 2.681 1.909
H -0.404 3.283 0.920
H -0.086 2.736 2.573

Transition state (Å), 123 kJ/mol above it:
C 0.604 -2.794 -2.268
O 0.621 -2.533 -0.872
N 0.953 -1.170 -0.676
C 0.024 -0.501 0.098
C -0.952 1.363 -0.297
C -0.404 1.506 1.018
C -0.785 2.503 2.058
C 0.416 0.421 1.114
Cl 1.782 0.182 2.165
H 0.335 -3.843 -2.365
H -0.134 -2.170 -2.769
H 1.586 -2.623 -2.709
H 1.892 -1.123 -0.296
H -0.946 -0.969 0.138
H -1.993 1.605 -0.498
H -0.290 1.433 -1.146
H -1.871 2.558 2.138
H -0.429 3.499 1.796
H -0.376 2.234 3.030

Product (Å), at -25 kJ/mol:
C 1.189 -3.137 -1.883
O 0.896 -2.564 -0.619
N 1.277 -1.192 -0.652
C 0.204 -0.395 -0.273
C -1.678 1.949 -0.263
C -0.834 1.629 0.727
C -1.009 2.139 2.127
C 0.287 0.716 0.474
Cl 1.822 1.133 1.190
H 0.877 -4.175 -1.811
H 0.635 -2.633 -2.675
H 2.256 -3.084 -2.099
H 2.066 -1.089 -0.023
H -0.751 -0.691 -0.680
H -2.553 2.553 -0.069
H -1.506 1.617 -1.276
H -1.898 2.762 2.196
H -0.148 2.731 2.435
H -1.099 1.312 2.831

Bond lengths, start to saddle to product (Å; atoms in order): C4–C5 1.56, 2.14, 3.00